Lowest calculated barriers found (electronic energies, gas phase; products apart; closed-shell steps only; machine-learned potential)

**CC#CC#CBr**

| product | reaction energy (kcal/mol) | barrier (kcal/mol) |
|---|---|---|
| BrC#CC1=CC1 | 24.9 ± 0.4 | 76.3 ± 0.5 |
| C=C=C=C=CBr | 4.5 ± 0.4 | 79.0 ± 0.5 |

**C[SiH2]C(=C=O)CC(C)(N)O**

| product | reaction energy (kcal/mol) | barrier (kcal/mol) |
|---|---|---|
| C[SiH2]C(=C=O)CC(C)=O.N | 9.4 ± 0.7 | 40.4 ± 0.7 |
| C[SiH2]C1=C(O)OC(C)(N)C1 | -5.7 ± 0.7 | 45.0 ± 0.7 |
| C[SiH2][C@H]1C[C@@](C)(N)OC1=O | -25.0 ± 0.7 | 52.8 ± 0.7 |
| C[SiH2]C(=C=O)CC(C)=N.O | 13.4 ± 0.7 | 56.7 ± 0.7 |
| C=C(C=O)[SiH2]C.CC(N)=O | 5.8 ± 0.7 | 63.8 ± 0.7 |
| C=C(N)CC(=C=O)[SiH2]C.O | 16.6 ± 0.7 | 64.1 ± 0.7 |
| C=C(C=O)[SiH2]C.CC(=N)O | 16.4 ± 0.7 | 67.8 ± 0.7 |
| C.C[SiH2]C(=C=O)CC(=N)O | 10.2 ± 0.7 | 98.8 ± 0.7 |

**C=NCCSP(N=C)C1CS1**

| product | reaction energy (kcal/mol) | barrier (kcal/mol) |
|---|---|---|
| C=NCCSP(CC=S)N=C | 1.7 ± 0.8 | 52.6 ± 2.1 |
| C=NCCSP(/C=C/S)N=C | 1.8 ± 0.8 | 54.5 ± 2.1 |
| C=NCCSP(/C=C\S)N=C | 3.2 ± 0.8 | 56.0 ± 2.1 |
| C=CN=C.C=NP(S)C1CS1 | 19.6 ± 0.8 | 72.9 ± 0.8 |

**NCC1C=C1O**

| product | reaction energy (kcal/mol) | barrier (kcal/mol) |
|---|---|---|
| C=CC=C=O.N | -29.4 ± 0.4 | 22.9 ± 0.4 |
| NC/C=C\[C]O | 7.2 ± 0.4 | 29.4 ± 0.4 |
| C=N.OC1=CC1 | 24.0 ± 0.4 | 48.0 ± 0.4 |
| O[C@]12C[C@H]1CN2 | -17.1 ± 0.4 | 54.0 ± 2.1 |
| C=N.OC1C=C1 | 22.2 ± 0.4 | 54.2 ± 0.5 |
| NCCC=C=O | -40.8 ± 0.4 | 58.4 ± 0.4 |

**BC#C[C@H](C)[C@H](S)NSC**

| product | reaction energy (kcal/mol) | barrier (kcal/mol) |
|---|---|---|
| BC#C[C@H](C)[C@H]([S-])[NH2+]SC | 26.8 ± 0.7 | 39.0 ± 0.7 |
| BC#CC(C)/C=N/SC.S | 14.4 ± 0.7 | 48.8 ± 0.7 |
| CSNC1C(C)C2C=[BH-][S+]21 | -7.1 ± 0.7 | 52.4 ± 0.7 |
| BC#C/C(C)=C\S.CSN | 14.1 ± 0.7 | 59.0 ± 0.7 |
| BC#C[C@H](C)[C@@H](N)S.C=S | 19.1 ± 0.7 | 59.7 ± 0.7 |

**C=CC(=O)OPCl**

| product | reaction energy (kcal/mol) | barrier (kcal/mol) |
|---|---|---|
| CC=C=O.O=PCl | 12.9 ± 0.5 | 37.2 ± 0.5 |
| C=CC=O.O=PCl | 12.3 ± 0.5 | 46.8 ± 0.5 |
| C=C=C(O)OPCl | 40.5 ± 0.5 | 79.5 ± 0.5 |

**CCC[Si](C)(O)C(N)=O**

| product | reaction energy (kcal/mol) | barrier (kcal/mol) |
|---|---|---|
| CCC[Si](C)(O)C(=N)O | 10.0 ± 0.6 | 43.9 ± 0.6 |
| CCC[Si](C)(N)O.[C-]#[O+] | -5.2 ± 0.6 | 45.7 ± 0.6 |
| CCC[Si@]1(C)O[C@]1(N)O | 47.6 ± 0.6 | 50.3 ± 0.6 |
| CCC.C[Si](=O)C(N)=O | 40.4 ± 0.6 | 65.4 ± 0.6 |
| C.CCC[Si](=O)C(N)=O | 40.2 ± 0.6 | 66.1 ± 0.6 |
| CCC[Si-](C)[OH2+].N=C=O | 87.8 ± 0.7 | 82.7 ± 0.6 |

**NCSCC1=CNC1N**

| product | reaction energy (kcal/mol) | barrier (kcal/mol) |
|---|---|---|
| N=C/C(=C/N)CSCN | -20.7 ± 0.6 | 16.9 ± 0.6 |
| C=N.NC1NC=C1CS | 21.4 ± 0.6 | 50.8 ± 0.6 |
| N=C/C(=C\N)CSCN | -25.1 ± 0.6 | 61.1 ± 0.6 |

**CO[C@](C)(Cl)C(=O)[C@@H](C)O**

| product | reaction energy (kcal/mol) | barrier (kcal/mol) |
|---|---|---|
| C=C(OC)C(=O)C(C)O.Cl | 15.7 ± 0.7 | 44.8 ± 0.7 |
| C/C(Cl)=C(/O)C(C)O.C=O | 21.4 ± 0.7 | 64.3 ± 0.7 |
| C=CC(=O)C(C)(Cl)OC.O | 14.4 ± 0.7 | 72.8 ± 0.7 |

**C/C=C/O[C@H](C)[C@@H](O)OC**

| product | reaction energy (kcal/mol) | barrier (kcal/mol) |
|---|---|---|
| C/C=C/OC(C)C=O.CO | 17.4 ± 0.4 | 49.4 ± 0.4 |
| C=CC(O)OC.CCC=O | 10.9 ± 0.4 | 51.4 ± 0.4 |
| C/C=C/O/C(C)=C\OC.O | 21.6 ± 0.4 | 72.3 ± 0.4 |
| C=CC.COC(=O)C(C)O | -9.8 ± 0.4 | 77.5 ± 0.4 |
| C[C@@H]1CO[C@H](C)[C@@H](O)OC1 | -14.1 ± 0.4 | 109.1 ± 0.4 |

**C=CC(N)N(C)C(C)=N**

| product | reaction energy (kcal/mol) | barrier (kcal/mol) |
|---|---|---|
| C/N=C(\C)NC/C=C/N | -1.8 ± 0.6 | 41.0 ± 0.6 |
| C/N=C(\C)NC/C=C\N | -2.6 ± 0.6 | 42.0 ± 0.7 |
| C=C1N[C@H](C)[C@H](N)N1C | -10.0 ± 0.6 | 62.2 ± 0.6 |
| C=CC(N)NC.CC#N | 10.2 ± 0.6 | 63.3 ± 0.6 |
| C=CC=N.CNC(C)=N | 10.9 ± 0.6 | 63.7 ± 0.7 |

**C/N=N/C(C)C(=O)OC**

| product | reaction energy (kcal/mol) | barrier (kcal/mol) |
|---|---|---|
| CN/N=C(/C)C(=O)OC | -5.6 ± 0.6 | 56.6 ± 0.7 |
| C=NNC(C)C(=O)OC | 0.3 ± 0.6 | 66.9 ± 0.6 |
| COC(=O)/C=N\N(C)C | 10.1 ± 0.6 | 80.9 ± 0.6 |